Calculated barriers (gas phase, no zero-point energy; relative to separate molecules; closed-shell steps only)

From CC(C)NCCCN
→ C=CC.NCCCN: barrier 296 ± 2 kJ/mol  (loss of propene)
→ C=CCNC(C)C.N: barrier 310 ± 2 kJ/mol  (loss of ammonia)
→ C.C/C=N/CCCN: barrier 357 ± 9 kJ/mol  (loss of methane)
→ C=N.CCNC(C)C: barrier 445 ± 2 kJ/mol

From CC/C(C)=C(/C=O)O[SiH3]
→ C=C(CC)/C(=C\O)O[SiH3]: barrier 159 ± 3 kJ/mol  ([1,5] hydrogen shift)
→ CC/C(C)=C1/CO[SiH2]O1: barrier 194 ± 3 kJ/mol
→ CC1(/C(=C\O)O[SiH3])CC1: barrier 281 ± 3 kJ/mol
→ CCC(C)C1=CO[SiH2]O1: barrier 282 ± 3 kJ/mol
→ C/C=C(/C)C(=O)C=O.[SiH4]: barrier 317 ± 3 kJ/mol
→ C=C(CC)C(C=O)O[SiH3]: barrier 334 ± 3 kJ/mol
→ C/C=C(C)/C(=C/O)O[SiH3]: barrier 356 ± 3 kJ/mol  ([1,5] hydrogen shift)

From OC#CC1CC1
→ O=C=CC1CC1: barrier 248 ± 1 kJ/mol
→ C/C=C/C#CO: barrier 264 ± 8 kJ/mol
→ C=CCC#CO: barrier 265 ± 8 kJ/mol
→ CCC=C=C=O: barrier 287 ± 1 kJ/mol
→ C=C(C)C#CO: barrier 305 ± 8 kJ/mol
→ O/C=C1/[C@@H]2C[C@H]12: barrier 344 ± 8 kJ/mol
→ C=CC=C=CO: barrier 350 ± 2 kJ/mol
→ O=C=C=C1CC1.[H][H]: barrier 368 ± 1 kJ/mol  (loss of hydrogen)

From CCC/N=C(/C)C=S
→ CC/C=N\C(C)=C/S: barrier 116 ± 2 kJ/mol  ([1,5] hydrogen shift)
→ CC1=NC[C@H](C)[C@@H]1S: barrier 230 ± 2 kJ/mol
→ CC/C=N/C(C)=C/S: barrier 235 ± 9 kJ/mol  ([1,5] hydrogen shift)
→ C=C.C=NC(C)C=S: barrier 247 ± 2 kJ/mol  (loss of ethylene)
→ CC/C=[NH+]/C(C)=C\[S-]: barrier 247 ± 2 kJ/mol  ([1,2] hydrogen shift)
→ C=C(C=S)NCCC: barrier 273 ± 2 kJ/mol  ([1,3] hydrogen shift)

From C=CC/C=C\F.FC1C=C1
→ F/C=C\C=C\C[C@H]1C[C@@H]1F: barrier 102 ± 3 kJ/mol  (addition)
→ C=C/C=C/[C@H](F)[C@@H]1C[C@H]1F: barrier 115 ± 3 kJ/mol  (addition)
→ F/C=C\CCCC1C=C1F: barrier 159 ± 3 kJ/mol  (addition)

From COCN(C#[NH+])CCC(=O)O
→ C=[N+](C#N)CCC(=O)O.CO: barrier 153 ± 3 kJ/mol  (loss of methanol)
→ C=O.C[NH+]=C=NCCC(=O)O: barrier 288 ± 4 kJ/mol  (loss of formaldehyde)
→ C=[N+](C#N)COC.CC(=O)O: barrier 353 ± 3 kJ/mol  (loss of acetic acid)